Loss of propene, calculated (gas phase, electronic energies; products apart; closed-shell steps only)

(reaction energy, barrier; kJ/mol)
CCCO/C(C)=C/CN → C=CC.CC(=O)CCN: 11 ± 3, 204 ± 3
CCCOC(=O)C(C)(C)F → C=CC.CC(C)(F)C(=O)O: 64 ± 3, 224 ± 3
C=CCC(C)(C=N)OCC → C=C(C=N)OCC.C=CC: 79 ± 3, 247 ± 3
CCCC1C=CCOC1 → C1=CCOCC1.C=CC: 100 ± 2, 256 ± 2
CC(C)[C@H]1N=CCC[C@@H]1C → C=CC.CC1C=NCCC1: 110 ± 3, 264 ± 3
CCCO[C@H](C)[C@H](O)F → C=CC.C[C@@H](O)[C@H](O)F: 60 ± 3, 304 ± 3
C=CCC(C)(C=N)OCC → C=CC.CCOC(C)=C=N: 137 ± 3, 334 ± 3
C=C(C(C)C)C(F)CC → C=CC.C=CC(F)CC: 108 ± 3, 474 ± 3